[R]CC#N with methanethiol (addition): computed barriers for 10 substituents R (electronic energies, gas phase; relative to separate molecules; closed-shell steps only; lowest routes found)

R = hydroxy: CS.N#CCO → CSN[C]CO

barrier, reaction energy (kcal/mol)
ethynyl: 62.1 ± 0.5, +40.1 ± 0.5
cyclobutyl: 63.2 ± 0.6, +45.1 ± 0.6
4-aminophenyl: 61.6 ± 0.9, +42.7 ± 0.8
hydroxy: 54.2 ± 0.4, +38.2 ± 0.4
acetamido: 61.1 ± 0.6, +38.0 ± 0.6
chloro: 61.5 ± 0.4, +31.9 ± 0.4
H: 62.4 ± 0.3, +44.6 ± 0.3
aminomethyl: 61.6 ± 0.5, +44.3 ± 0.5
carbamoyl: 64.3 ± 0.6, +39.4 ± 0.6
tert-butyl: 61.8 ± 0.6, +44.9 ± 0.6